Computed activation energies (electronic energies, gas phase; relative to separate molecules; closed-shell steps only; machine-learned potential)

C=C1CCC(=N)N=CO1
1. C=C(CCC#N)OC=N; Ea = 252 ± 3 kJ/mol
2. C=C1CC/C(=N/C=O)N1; Ea = 274 ± 3 kJ/mol  ([1,5] shift of a group)
3. C#CCCC(=N)/N=C\O; Ea = 302 ± 3 kJ/mol
4. C=C1CCC(=N)N1C=O; Ea = 310 ± 9 kJ/mol  ([1,3] shift of a group)
5. C=C1CC2NC2=NCO1; Ea = 330 ± 3 kJ/mol
6. C#CCCC(=N)NC=O; Ea = 335 ± 3 kJ/mol
7. C=C(CC)O/C=N\C#N; Ea = 435 ± 3 kJ/mol

* * *

C=C(/C=C1/[C@@H](N)[C@@H]1Cl)CC
1. C=C([CH-]C1=C(Cl)C1[NH3+])CC; Ea = 250 ± 3 kJ/mol  ([1,3] hydrogen shift)

* * *

C#CC1=CCC1.Clc1nnn[nH]1
1. C=C(C1=CCC1)n1nnnc1Cl; Ea = 162 ± 4 kJ/mol  (addition)
2. Cl[C@@]12NN=NN1C=C=C1CC[C@@H]12; Ea = 164 ± 4 kJ/mol  ([4+2] cycloaddition)
3. Cl[C@@]12C=C=C3CC[C@H]3N1N=NN2; Ea = 171 ± 4 kJ/mol  ([4+2] cycloaddition)
4. Cl[C@@]12NN=NN1C=C=C1CC[C@H]12; Ea = 172 ± 4 kJ/mol  ([4+2] cycloaddition)
5. C#CC1=CCC1N1NN=C(Cl)N1; Ea = 229 ± 4 kJ/mol  (addition)
6. C#C[C@@]1(N2N=NN[C@H]2Cl)C=CC1; Ea = 236 ± 4 kJ/mol  (addition)

* * *

CN/C=C/C(O)O
1. CN/C=C/C=O.O; Ea = 175 ± 2 kJ/mol  (loss of water)
2. C/N=C/CC(O)O; Ea = 262 ± 2 kJ/mol  ([1,3] hydrogen shift)
3. CNC[C@@H]1O[C@H]1O; Ea = 321 ± 2 kJ/mol